Loss of hydrogen fluoride, calculated reaction energy and barrier (gas phase, electronic energies; products apart; closed-shell steps only; machine-learned potential, ±0.6 kcal/mol)

reaction energy, barrier in kcal/mol
- COC#CC(O)(F)S → COC#CC(=O)S.F: -4.3, 34.8
- O=C=C1[C@@H]2[C@H]1CCC[C@H]2F → F.O=C=C1C2=CCCCC12: 34.1, 75.1
- NC[C@H]1CC[C@@H]1C(F)(F)F → F.NCC1CCC1=C(F)F: 34.4, 75.4
- C=C=C(F)C/C(C)=C/Cl → C=C=C=C/C(C)=C/Cl.F: 12.1, 68.5
- C[C@]12CC[C@@]1(Cl)[C@H](F)C=NC2 → C[C@@]12C=NC=C[C@]1(Cl)CC2.F: 4.3, 64.9
- C=C(C)C(N)(CF)CP → C=C(C)C1(N)CPC1.F: 5.1, 75.4
- CCN[C@H]1[C@H](C)C(=O)[C@@]1(F)Br → CCNC1=C(Br)C(=O)C1C.F: -1.9, 72.2
- FCC1CCC1 → C1C[C@@H]2C[C@H]12.F: 20.8, 77.6
- FC[C@H]1CC[C@@H]1C(F)F → C=C1CCC1C(F)F.F: 14.3, 65.5
- CC#CC(O)(F)SN → C=C=C=C(O)SN.F: 22.5, 54.4